Computed barriers and reaction energies (gas phase, no zero-point energy; products apart)

COC[SiH](C[PH2:3])/[CH:2]=[CH:1]/C → COC[Si@@H]1C[PH:3][C@@H:1](C)[CH2:2]1 (rearrangement): broken P3–H4; formed C1–P3, C2–H4; Ea = 49.8 ± 0.6 kcal/mol; energy change -20.2 ± 0.7 kcal/mol

C/C=C/[SiH:1](CP)[CH2:2][O:3]C → C/C=C/[Si:1](CP)=[CH2:2].C[OH:3] (loss of methanol): broken Si1–H4, C2–O3; formed O3–H4; Ea = 71.0 ± 0.6 kcal/mol; energy change +30.4 ± 0.6 kcal/mol

C/C=C/[SiH:1](COC)[CH2:2][PH2:3] → C/C=C/[SiH2:1]COC.[CH2:2]=[PH:3] (fragmentation): broken Si1–C2, P3–H4; formed Si1–H4; Ea = 84.0 ± 0.7 kcal/mol; energy change +35.3 ± 0.6 kcal/mol

C/C=C/[SiH:1](COC)[CH2:2][PH2:3] → C/C=C/[Si:1](COC)([CH3:2])[PH2:3] (rearrangement): broken Si1–H4, C2–P3; formed Si1–P3, C2–H4; Ea = 92.2 ± 2.1 kcal/mol; energy change -13.8 ± 0.6 kcal/mol

C/[CH:1]=[CH:2]/[SiH](CP)CO[CH3:3] → C[CH2:1][C@H:2]1[Si@H](CP)CO[CH2:3]1 (rearrangement): broken C3–H4; formed C1–H4, C2–C3; Ea = 96.2 ± 0.6 kcal/mol; energy change -14.2 ± 0.6 kcal/mol

C/C=C/[SiH:1]([CH2:2]P)[CH2:3]OC → C/C=C/[SiH:1]=[CH:3]\OC.P[CH3:2] (fragmentation): broken Si1–C2, C3–H4; formed C2–H4; Ea = 97.2 ± 0.6 kcal/mol; energy change +48.1 ± 0.6 kcal/mol